Calculated relative energies of isomers, kcal/mol (gas phase, no zero-point energy; best shapes found)

O=C(F)C1SOC1=O < O=C1OSC(=O)C1F < O=c1osc(O)c1F < O=c1soc(O)c1F < O=C=C(F)C(=O)SO < O=C=C(F)C(=O)OS
0.0, 1.7 ± 0.6, 5.9 ± 0.6, 8.3 ± 0.6, 29.3 ± 0.6, 29.6 ± 0.6

---

CNC(=S)OC < CNCC(=O)S < COC(=S)CN < C/N=C(/S)OC < COC1(S)CN1
0.0, 4.1 ± 0.4, 10.5 ± 0.4, 19.2 ± 0.4, 36.5 ± 0.4

---

OCC(NNC=S)OC(=S)Cl < NNC(C=S)(CO)OC(=S)Cl < OC[C@]1(OC(=S)Cl)NN[C@@H]1S < N=[NH+]C(CO)(C[S-])OC(=S)Cl
0.0, 18.5 ± 0.8, 22.2 ± 0.8, 54.2 ± 2.1

---

CC(C=O)OC(O)=S < CC1COSC(=O)O1 < C/C=C/OSC(=O)O < C=CCOSC(=O)O
0.0, 6.5 ± 0.6, 13.2 ± 0.6, 15.0 ± 0.6

---

C=C(C#N)C(=C=O)C(F)(Br)Br < O=C1NC2=CC2=C1C(F)(Br)Br < N=C1C=C1C(=C=O)C(F)(Br)Br
0.0, 32.5 ± 0.8, 39.4 ± 0.8

---

Nc1ccc(CCCO)cc1 < NC1=CCC2(C=C1)CCCO2 < N=C1C=CC(CCCO)=CC1 < OCCCC1=C[C@H]2N[C@H]2C=C1
0.0, 23.6 ± 0.8, 26.9 ± 0.8, 44.3 ± 0.8

---

CCCC/C=N/CC(C)F < C=CCNC(F)CCCC < CCCC[C@H](F)N1C[C@@H]1C
0.0, 3.9 ± 0.7, 11.8 ± 0.7

---

CC1CCCOC1 < C[C@H]1CO[C@@H](C)C1 < C[C@H]1CO[C@H](C)C1 < C=CCC(O)CC < C=CCC(C)CO
0.0, 0.9 ± 0.3, 1.0 ± 0.3, 10.8 ± 0.3, 14.7 ± 0.3

---

C=C=C1COCC1=N < C=C=C(C#N)COC < C#CC(=C=N)COC < C#CC1(COC)C=N1
0.0, 4.2 ± 0.6, 28.4 ± 0.6, 46.4 ± 0.6

---

C=C1CC[Si@H](S)C[C@@]1(N)CC < C=C(CC)[C@]1(CC)C[Si@@H]([S-])[NH2+]1 < C=C(CC[SiH](C)S)C(=N)CC < CC[C@]12C[Si@@H](S)CC[C@@]1(C)N2 < C=CCC[SiH](S)CC(=N)CC < C=C(CC)C(N)(CC)C[SiH]=S
0.0, 5.7 ± 0.8, 8.7 ± 0.8, 9.6 ± 0.8, 12.8 ± 0.8, 20.0 ± 0.8